Hydrogen transfer between molecules, calculated reaction energy (gas phase, electronic energies; relative to separate molecules; products in contact; from a machine-learned potential)

(reaction energy; kcal/mol)
Cn1nccc1N.OC#CSCO → CN1N=CCC1=[NH2+].[O-]C#CSCO: -0.6 ± 0.9
CC(=O)C1=CCC1.[CH2-][S+](C)C → C=C([O-])C1=CCC1.C[S+](C)C: -1.8 ± 0.8
O=CC(=S)N=O.OCCC(F)S → O=CC(=S)[NH+]=O.OCCC(F)[S-]: 2.1 ± 2.2
O=NC=C=CF.O=c1nn[nH][nH]1 → O=C1N=NN=[NH+]1.[O-]/N=C\C=C\F: -14.9 ± 2.2